Isomers by computed energy, kcal/mol (gas phase, electronic energies; best shapes found)

C=C/N=C(\N)C(C)=S < C=C/N=C(\N)C(=C)S < C=C(S)C(=N)/N=C\C < C=C(S)C1(N)CC=N1
0.0, 6.0 ± 0.6, 9.2 ± 0.6, 20.2 ± 0.6

C#CC(=O)CN < C=C=COC=N < C#CC(O)C=N < C#C[C@H]1O[C@H]1N < NC1C=C=CO1
0.0, 6.9 ± 0.4, 8.2 ± 0.4, 18.4 ± 0.4, 36.1 ± 0.4

C=COC1(C#N)CC1 < C1=CC2(C=NCC2)O1 < [C-]#[N+]C/C=C/OC=C < C1=[O+][C-]2CCN=C2C1 < C=COC1=C=NCC1
0.0, 0.6 ± 2.1, 12.8 ± 2.1, 23.9 ± 2.1, 55.8 ± 2.1

CC1(C)[SiH2]CS[C@H](S)[C@H]1Cl < CC(C)([SiH2]CS)C(Cl)C=S < CC1(C)[SiH2]C[SH+]C([S-])C1Cl < CC(C)([SiH2]C[S-])C(Cl)C=[SH+]
0.0, 18.4 ± 0.7, 37.7 ± 0.7, 59.9 ± 2.1